Lowest calculated barriers found (electronic energies, gas phase; relative to separate molecules; products apart, ions in contact; closed-shell steps only)

**CO[SiH](C)S.FOC1CC=N1**
  CO[Si](C)=[SH+].F.[O-]C1CC=N1   ΔE -5.6 ± 2.1 kcal/mol, Ea = 41.6 ± 2.1 kcal/mol  (loss of hydrogen fluoride)
**C#CCC(=O)/C=C(\O)C1CO1**
  C#CC/C(O)=C/C(=O)C1CO1   ΔE -0.9 ± 0.4 kcal/mol, Ea = 2.9 ± 0.4 kcal/mol  ([1,5] hydrogen shift)
  C#CC.O=C=CC(=O)C1CO1   ΔE +21.1 ± 0.4 kcal/mol, Ea = 63.7 ± 0.4 kcal/mol
  O/C(=C\c1ccco1)C1CO1   ΔE -24.0 ± 0.5 kcal/mol, Ea = 63.9 ± 0.5 kcal/mol
  O/C(=C\[C@H]1C=C=CO1)[C@@H]1CO1   ΔE +52.0 ± 0.5 kcal/mol, Ea = 73.6 ± 0.4 kcal/mol
**CS(=O)C1C2C=CC21**
  CS(=O)C1C=CC=C1   ΔE -47.8 ± 0.6 kcal/mol, Ea = 26.4 ± 2.3 kcal/mol  (ring opening)
  C[S+]1[CH-]C2C=CC2O1   ΔE +6.7 ± 0.6 kcal/mol, Ea = 41.2 ± 0.6 kcal/mol  ([3,5] sigmatropic shift)
  [CH2-][S+](O)C1C2C=CC21   ΔE +29.6 ± 0.6 kcal/mol, Ea = 50.9 ± 0.6 kcal/mol  ([1,3] hydrogen shift)
  C[S+](O)[C-]1C2C=CC12   ΔE +36.5 ± 0.6 kcal/mol, Ea = 51.1 ± 0.6 kcal/mol  ([1,3] hydrogen shift)
  CS(=O)/C=C1/C=CC1   ΔE -19.3 ± 0.6 kcal/mol, Ea = 61.9 ± 2.1 kcal/mol
  C[S+](O)/C=C1\C=C[CH-]1   ΔE +33.7 ± 0.6 kcal/mol, Ea = 70.4 ± 2.2 kcal/mol
**O=C(/C=C(\O)c1ccncc1)COC(F)(F)F**
  O=C(COC(F)(F)F)CC(=O)c1ccncc1   ΔE -6.7 ± 1.2 kcal/mol, Ea = 56.5 ± 1.2 kcal/mol  ([1,3] hydrogen shift)
**O=C(/C=C\O)Cc1ccncc1**
  O=C/C=C(\O)Cc1ccncc1   ΔE +0.9 ± 0.8 kcal/mol, Ea = 4.5 ± 0.8 kcal/mol  ([1,5] hydrogen shift)
  O/C=C\C(O)=C/c1ccncc1   ΔE +15.8 ± 0.8 kcal/mol, Ea = 71.8 ± 0.8 kcal/mol  ([1,3] hydrogen shift)
  O=C[C@H]1C(=O)C[C@@H]2C=CN=C[C@H]21   ΔE +25.1 ± 0.8 kcal/mol, Ea = 75.8 ± 0.8 kcal/mol
**CC(=O)[C@]([SiH3])(Br)[C@@]1(C)NCS1**
  CC(=O)C([SiH3])(Br)/C(C)=[NH+]/C[S-]   ΔE +14.8 ± 0.8 kcal/mol, Ea = 27.7 ± 0.8 kcal/mol  (ring opening)
  C=[NH+][C@@](C)([S-])[C@@]([SiH3])(Br)C(C)=O   ΔE +14.9 ± 0.8 kcal/mol, Ea = 33.9 ± 0.8 kcal/mol  (ring opening)
  C=C(O)[C@]([SiH3])(Br)[C@@]1(C)NCS1   ΔE +12.6 ± 0.8 kcal/mol, Ea = 72.8 ± 0.8 kcal/mol  ([1,3] hydrogen shift)